Calculated relative energies of isomers, kJ/mol (electronic energies, gas phase; best shapes found; ±3 kJ/mol)

| isomer | energy |
|---|---|
| CN(C)C1(C)NCC(=O)C1=O | 0 |
| C=NC(C)(C(=O)C=O)N(C)C | 86 |
| CN(C)[C@]1(C)N2CC(=O)[C@@]21O | 119 |
| CN(C)[C@]1(C)C(=O)[C@]2(O)CN12 | 120 |
| C=NC(C)(C(O)=C=O)N(C)C | 139 |
| CC12NCC3(O)C1([O-])C[N+]32C | 214 |

---

| isomer | energy |
|---|---|
| C[C@]1(N)SC(=S)C[C@@]1(O)Cl | 0 |
| C=C(O)C(C)(N)SC(=S)Cl | 105 |
| C=C1O[C@](S)(Cl)S[C@]1(C)N | 107 |
| C=C(O)[C@]1(C)[NH2+][C@]([S-])(Cl)S1 | 218 |

---

| isomer | energy |
|---|---|
| CN1COCOC1=O | 0 |
| CC(=O)N1COCO1 | 172 |
| C=C(O)N1COCO1 | 262 |

---

| isomer | energy |
|---|---|
| C=NC1COC=CC1=O | 0 |
| C/N=C/COC=C=C=O | 131 |
| C#CC(=O)C(CO)N=C | 150 |
| C=NC1COC=C=C1O | 211 |

---

| isomer | energy |
|---|---|
| O=C(C=C=NC(F)F)C(F)F | 0 |
| FC(F)c1cc(C(F)F)on1 | 5 |
| O=C(/C=C1\NC1(F)F)C(F)F | 75 |
| FC(F)C1=NO[C@]2(F)[C@@H](F)[C@H]12 | 167 |
| O/N=C(\C=C=C(F)F)C(F)F | 214 |
| FC(F)=C1C=C(C(F)F)[N-][OH+]1 | 354 |

---

| isomer | energy |
|---|---|
| N#CC1CC(=O)P(Cl)C1 | 0 |
| N=C1C=CC(=O)P(Cl)C1 | 36 |
| O=C1CCN=C=CP1Cl | 140 |
| O=C1CC2N=C2CP1Cl | 166 |
| OC1=CC2N=C2CP1Cl | 195 |
| O=C1CC2NC2=CP1Cl | 201 |
| C=C1OC2(C=N2)CP1Cl | 208 |
| O=C1[C@H]2[C@@H]3N[C@@]32CP1Cl | 244 |